Calculated relative energies of isomers, kcal/mol (gas phase, no zero-point energy; best shapes found; machine-learned potential, ±0.6 kcal/mol)

C[SiH](C=P)NCO  0.0
C[Si@H]1NCO[C@H]1P  2.5
C=N[Si@H](C)[C@@H](O)P  14.2

---

C=C(N)/C(=C/F)CN  0.0
NCC1=C(N)CC1F  1.5
N=C1C[C@H](F)[C@@H]1CN  2.3
CC1(N)NC/C1=C\F  10.8
[CH-]=C([NH3+])/C(=C/F)CN  65.5

---

C=C/N=C(\N)C1=CB1O  0.0
C/C=N\C(=N)C1=CB1O  2.9
NC1(C2=CB2O)CC=N1  15.4

---

CC#CC1C=C(Cl)[C]O1  0.0
CC#CC1=CC(Cl)[C]O1  1.7
CC#CC1=[O+][C-]=C(Cl)C1  17.4